Calculated reaction energies (gas phase, no zero-point energy; products apart; closed-shell steps only; from a machine-learned potential, ±0.03 eV)

product, reaction energy (eV)

C=C(CN(C)C)C(=O)O
C=C(C)C(=O)O.C=NC	0.54
CN(C)CC1(C)OC1=O	0.96
C=CCN(C)C.O=C=O	-0.14  (loss of carbon dioxide)
C=C(C[NH+]([CH2-])C)C(=O)O	2.57  ([1,2] hydrogen shift)
CN1CCC(C(=O)O)C1	-0.76


CC(C)=C(NN)C(O)O
CC(C)=C(C=O)NN.O	0.41  (loss of water)
CC(C)=[C-][NH2+]N.O=CO	2.60  (loss of formic acid)
CC(C)/C(=[NH+]/[NH-])C(O)O	0.37  ([1,4] hydrogen shift)